Computed reactions, easiest found (gas phase, electronic energies; relative to separate molecules; ±0.8 kcal/mol)

Reactions of C=CNC(O)O.CC1=C(N)OC1
→ C=CN[C@H](O)O[C@]1(N)OC[C@H]1C: barrier 19.2 kcal/mol; ΔE -26.6 kcal/mol  (addition)
→ C[C@H](NC(O)O)[C@]1(C)COC1=N: barrier 23.7 kcal/mol; ΔE -41.4 kcal/mol  (addition)
→ CC1(CCNC(O)O)COC1=N: barrier 31.9 kcal/mol; ΔE -37.9 kcal/mol  (addition)